Retro-[2+2] cycloaddition, calculated barrier and reaction energy (electronic energies, gas phase; products apart; closed-shell steps only; machine-learned potential)

barrier, reaction energy in kcal/mol
O=C1OC12CN=N2 → C=C1OC1=O.N#N: 27.2 ± 0.6, -53.5 ± 0.5
C1N=C1OC1ONO1 → N=O.O=COC1=NC1: 31.3 ± 0.7, -23.6 ± 0.6
C=NC1(C(C)C)CN(C)O1 → C=NC.C=NC(=O)C(C)C: 45.3 ± 2.1, -28.9 ± 0.7
C#C[C@@H](CC)O[C@@H]1OO[C@@H]1Cl → C#CC(CC)OC=O.O=CCl: 35.3 ± 2.1, -78.5 ± 0.8
CC(=N)[C@@H](C)O[C@@]1(O)OCS1 → C=S.CC(=N)C(C)OC(=O)O: 29.6 ± 0.8, -8.6 ± 0.8
CC(=N)[C@@H](C)O[C@@]1(O)OCS1 → C=O.CC(=N)C(C)OC(O)=S: 31.5 ± 0.8, +1.9 ± 0.8
CC1CPC1=S → C=P.CC=C=S: 50.4 ± 0.5, +35.6 ± 0.4
CC(=C=C=CN)CC1COC1 → C=CCC(C)=C=C=CN.C=O: 68.4 ± 0.8, +9.4 ± 0.8
C[C@@]1(Br)CC[C@@H]1Cl → C=C(C)Br.C=CCl: 63.1 ± 2.1, +24.7 ± 0.5
CC1OC(=O)N1C → CC=O.CN=C=O: 43.0 ± 0.5, +12.4 ± 0.5
N#CC(=O)C1=CCO1 → C#CC(=O)C#N.C=O: 68.5 ± 0.6, +25.1 ± 0.6
BOC1OC(N)=C1Cl → BOC=O.NC#CCl: 52.9 ± 0.6, +22.5 ± 0.6